Isomers by computed energy, kJ/mol (gas phase, no zero-point energy; best shapes found; ±3 kJ/mol)

| isomer | energy |
|---|---|
| CC(O)(/C=C(\N)O)/C([SiH3])=C/S | 0 |
| C[C@@]1(O)[C@H]([C@@H](N)O)[C@@]1([SiH3])C=S | 41 |
| CC(O)(/C=C(\[NH3+])[O-])/C([SiH3])=C/S | 69 |